Lowest calculated barriers found (gas phase, no zero-point energy; products apart; closed-shell steps only; machine-learned potential, ±0.6 kcal/mol)

CNC(C)(C)CC(C)Cl

| product | barrier (kcal/mol) | reaction energy (kcal/mol) | kind |
|---|---|---|---|
| C=CCC(C)(C)NC.Cl | 55.8 | +20.1 | loss of hydrogen chloride |
| C/C=C\C(C)(C)NC.Cl | 56.2 | +22.2 | loss of hydrogen chloride |
| C=C(C)CC(C)Cl.CN | 69.3 | +17.8 | loss of methylamine |
| CC(C)Cl.CN=C(C)C | 98.6 | +12.8 |  |